Calculated reaction energies (gas phase, no zero-point energy; products apart; closed-shell steps only)

**CS[C@H]1N[C@@H]1CO**

| product | reaction energy (kcal/mol) | kind |
|---|---|---|
| CS/C=[NH+]/[CH-]CO | 20.1 ± 0.5 | ring opening |
| CS/C=N/CCO | -14.5 ± 0.5 |  |
| CS.OCC1C=N1 | 32.8 ± 0.5 | loss of methanethiol |
| CSC/N=C/CO | -10.1 ± 0.5 |  |
| [CH2-]/[S+]=C/C(N)CO | 23.7 ± 0.5 |  |
| CSC(N)/C=C/O | -11.7 ± 0.5 |  |
| CSC(N)/C=C\O | -16.1 ± 0.5 |  |
| C=C1NC1SC.O | 21.6 ± 0.5 | loss of water |

---

**OC[C@H]1N[C@H]1c1ccco1**

| product | reaction energy (kcal/mol) | kind |
|---|---|---|
| OC[CH-]/[NH+]=C/c1ccco1 | 15.0 ± 0.7 | ring opening |
| N/C(=C/c1ccco1)CO | -17.2 ± 0.7 |  |
| C1=CO[C@]2(C1)OC[C@H]1N[C@H]12 | 1.6 ± 0.7 |  |
| NC(/C=C/O)c1ccco1 | -11.2 ± 0.7 |  |
| C=C1NC1c1ccco1.O | 21.1 ± 0.7 | loss of water |
| C1=C[C@@H]2O[C@@H]1OC[C@H]1N[C@H]12 | 72.5 ± 0.7 |  |
| OCC1N/C1=C1\C=CCO1 | 26.2 ± 0.7 | [1,5] hydrogen shift |

---

**C[C@H]1N[C@H]1C(F)(F)F**

| product | reaction energy (kcal/mol) | kind |
|---|---|---|
| C=CC(N)C(F)(F)F | -9.9 ± 0.6 |  |
| CC1NC1=C(F)F.F | 42.8 ± 0.6 | loss of hydrogen fluoride |

---

**COC(=O)[C@H]1N[C@@H]1c1cccs1**

| product | reaction energy (kcal/mol) | kind |
|---|---|---|
| CO/C([O-])=C/[NH+]=C/c1cccs1 | 5.3 ± 0.9 | ring opening |
| CO[C@@]1(O)[C@@H]2[C@@H](c3cccs3)N21 | 42.2 ± 0.8 |  |
| COC(=O)C(=N)/C=C1\CC=CS1 | 1.2 ± 0.8 |  |

---

**CN(C)[C@H]1N[C@@H]1c1ccncc1**

| product | reaction energy (kcal/mol) | kind |
|---|---|---|
| C[N+](C)=CNC=C1C=C[N-]C=C1 | 15.0 ± 0.9 | ring opening |
| C1=NC1c1ccncc1.CNC | 31.7 ± 0.8 | loss of dimethylamine |
| CN(C)/C=N/Cc1ccncc1 | -17.7 ± 0.8 |  |
| CN(C)C(=N)/C=C1/C=CN=CC1 | 3.5 ± 0.8 |  |

---

**CS[C@H]1N[C@H]1c1cccs1**

| product | reaction energy (kcal/mol) | kind |
|---|---|---|
| C1=NC1c1cccs1.CS | 29.2 ± 0.7 | loss of methanethiol |
| CSC/N=C/c1cccs1 | -15.3 ± 0.7 |  |
| CSC1N/C1=C1\C=CCS1 | 23.6 ± 0.7 | [1,5] hydrogen shift |

---

**c1cc([C@H]2N[C@@H]2C2CCC2)ccn1**

| product | reaction energy (kcal/mol) | kind |
|---|---|---|
| C(=[NH+]\[CH-]c1ccncc1)/C1CCC1 | 15.6 ± 0.9 | ring opening |

---

**N#C[C@H]1N[C@H]1O**

| product | reaction energy (kcal/mol) | kind |
|---|---|---|
| N=C=CNC=O | -4.3 ± 0.4 |  |
| N#C[CH-]/[NH+]=C\O | 10.9 ± 0.4 | ring opening |
| N#CC(N)C=O | -15.8 ± 0.4 |  |
| N#CC1C=N1.O | 22.8 ± 0.4 | loss of water |